Lowest calculated barriers found (gas phase, no zero-point energy; relative to separate molecules; products apart, ions in contact; machine-learned potential)

C=C1NC(=S)O1.CB1[C@H](N)[C@H]1N
* CB1[C@H](N)[C@H]1N.CC(=O)N=C=S, Ea = 71 ± 4 kJ/mol, energy change -130 ± 4 kJ/mol

C=C(C)CN.CN/C=C/C=N
* C/N=C/C(C=N)C(C)(C)CN, Ea = 148 ± 3 kJ/mol, energy change -79 ± 3 kJ/mol  (addition)
* C=C(C)CNC(/C=C/N)NC, Ea = 277 ± 3 kJ/mol, energy change -37 ± 3 kJ/mol  (addition)

CN1COC(Cl)(OCl)C(Cl)=N1
* C=[N+](C)/N=C(/Cl)C(=O)OCl.[Cl-], Ea = 119 ± 3 kJ/mol, energy change +81 ± 3 kJ/mol  (loss of chloride)
* CN(COC(=O)Cl)[N+]#CCl.[Cl-], Ea = 200 ± 9 kJ/mol, energy change +176 ± 9 kJ/mol  (loss of chloride)
* CN1COC(=O)C(Cl)=N1.ClCl, Ea = 209 ± 10 kJ/mol, energy change -90 ± 3 kJ/mol
* C/N=N/C(Cl)=C(/Cl)OCl.C=O, Ea = 233 ± 3 kJ/mol, energy change +177 ± 3 kJ/mol  (retro-[4+2] cycloaddition)
* C=NCOC(Cl)(OCl)C(=N)Cl, Ea = 316 ± 3 kJ/mol, energy change -8 ± 3 kJ/mol

Cc1ccc(C(O)(O)CN)cc1
* Cc1ccc(C(=O)CN)cc1.O, Ea = 197 ± 4 kJ/mol, energy change +42 ± 4 kJ/mol  (loss of water)
* Cc1ccccc1.NCC(=O)O, Ea = 352 ± 4 kJ/mol, energy change +15 ± 4 kJ/mol
* CN.Cc1ccc(C(=O)O)cc1, Ea = 368 ± 4 kJ/mol, energy change +10 ± 4 kJ/mol  (loss of methylamine)

C1=C2COC2CNO1
* C=N.O=CC1=COC1, Ea = 97 ± 3 kJ/mol, energy change -64 ± 2 kJ/mol  (retro-[4+2] cycloaddition)
* OCC1=CONC=C1, Ea = 286 ± 2 kJ/mol, energy change -80 ± 2 kJ/mol

CC(O)(O)CC#N
* CC(=O)CC#N.O, Ea = 195 ± 2 kJ/mol, energy change +45 ± 2 kJ/mol  (loss of water)
* C=C=N.CC(=O)O, Ea = 195 ± 2 kJ/mol, energy change +105 ± 2 kJ/mol  (loss of acetic acid)
* C/C(O)=C/C#N.O, Ea = 256 ± 2 kJ/mol, energy change +53 ± 2 kJ/mol  (loss of water)
* C/C(O)=C\C#N.O, Ea = 270 ± 2 kJ/mol, energy change +63 ± 2 kJ/mol  (loss of water)
* C=C(O)CC#N.O, Ea = 301 ± 2 kJ/mol, energy change +87 ± 2 kJ/mol  (loss of water)
* C=C(O)O.C=C=N, Ea = 310 ± 2 kJ/mol, energy change +218 ± 2 kJ/mol
* C.N#CCC(=O)O, Ea = 350 ± 2 kJ/mol, energy change +8 ± 2 kJ/mol  (loss of methane)